Isomers, calculated energies in eV (electronic energies, gas phase; best shapes found; machine-learned potential, ±0.03 eV)

C/C(=C/N)[Si]1(O)CCC=N1  0.00
CC1=CNN2CCC[Si]12O  0.67
C[C@]1(C=N)N2CCC[Si@@]21O  1.57
C[C@H]1C=[NH+]N2CCC[Si@@]12[O-]  2.08

N=CCC(=N)C(=O)O  0.00
C=C/N=C(/N)C(=O)O  0.00
[C-]#[N+]C(C)(N)C(=O)O  0.33
NC1(C(=O)O)CC=N1  0.50
OC1(O)NC12CC=N2  2.14

C/C=C/C1C=CC(C)=N1  0.00
C/C=C/C1CC=CC=N1  0.31
C[C@H]1C=CC[C@H]1C1=NC1  1.16
C/C=C/C1CC=C=CN1  2.12
CC/C=C/C/C=C1C=N/1  2.47
C/C=C/C1CC=C2CN21  2.49
CC/C=C\C/C=C1C=N/1  2.53

C=CC1=C(C)[SiH2][C@H](C)[C@H]1C  0.00
C=CC1=CC[SiH2][C@H](C)[C@H]1C  0.01
C=C1[SiH2][C@H](C)[C@@H](C)/C1=C\C  0.19
C=C1[SiH2][C@H](C)[C@@H](C)/C1=C/C  0.20
C=C1CC=C1[C@H](C)[C@@H](C)[SiH3]  1.50
C=C=C(C=C)[C@H](C)[C@@H](C)[SiH3]  1.71